Computed reactions and their energies (gas phase, no zero-point energy; relative to separate molecules; products apart, ions in contact)

CCCCC(C)[NH:1]N=[S:2] → CCCCC(C)/[N:1]=N/[SH:2] ([1,3] hydrogen shift): broken N1–H3; formed S2–H3; ΔE 2 ± 3 kJ/mol

CCCC[CH:1]([CH3:2])[NH:3]N=[S:4] → CCCC[CH:1]=[CH2:2].N(=[NH:3])[SH:4] (fragmentation): broken C1–N3, C2–H5; formed S4–H5; ΔE 114 ± 3 kJ/mol

CCCC[CH:1](C)[NH:2]N=S → CCCC[CH2:1]C.[S-][N+]#[N:2] (fragmentation): broken C1–N2, N2–H3; formed C1–H3; ΔE -66 ± 3 kJ/mol

CCC[CH2:1][CH:2](C)[NH:3]N=S → C/[CH:2]=[N:3]/N=S.CCC[CH3:1] (fragmentation): broken C1–C2, N3–H4; formed C1–H4; ΔE 132 ± 3 kJ/mol

CCCCC(N[N:2]=[S:3])[CH3:1] → CCCCC1N[N:2]([SH:3])[CH2:1]1 (rearrangement): broken C1–H4; formed C1–N2, S3–H4; ΔE 86 ± 3 kJ/mol

CC(=[C:1](C)C)[O:2][CH:3]1OC=N[NH:4]1 → CC([CH:1](C)C)=[O:2].c1n[n:4][cH:3]o1 (fragmentation): broken O2–C3, N4–H5; formed C1–H5; ΔE -41 ± 3 kJ/mol

CC(C)=C(C)OC1N[N:1]=[CH:2]O1 → CC(C)=C(C)OC1N[NH:1][C:2]O1 ([1,2] hydrogen shift): broken C2–H3; formed N1–H3; ΔE 133 ± 3 kJ/mol

CC(C)=C(C)O[CH:1]1[NH:2][N:3]=C[O:4]1 → CC(C)=C(C)O/[CH:1]=[N:2]\[NH:3]C=[O:4] (rearrangement): broken C1–O4, N2–H5; formed N3–H5; ΔE -5 ± 3 kJ/mol

C[C@@H]1NC[C@@:1]([OH:2])([Cl:3])C1(C)C → CC1NC[C:1](=[O:2])C1(C)C.[ClH:3] (loss of hydrogen chloride): broken C1–Cl3, O2–H4; formed Cl3–H4; ΔE 22 ± 3 kJ/mol

C[C@@H]1N[CH2:1][C@@:2](O)([Cl:3])C1(C)C → CC1N[CH:1]=[C:2](O)C1(C)C.[ClH:3] (loss of hydrogen chloride): broken C1–H4, C2–Cl3; formed Cl3–H4; ΔE 74 ± 3 kJ/mol

CC1(C)[C@](O)(Cl)C[NH:3][C@H:2]1[CH3:1] → CC(C)(C(O)(Cl)C[NH2:3])[CH:2]=[CH2:1] (rearrangement): broken C1–H4, C2–N3; formed N3–H4; ΔE 42 ± 3 kJ/mol

C[C@@H:1]1[NH:2]C[C@@](O)(Cl)[C:3]1(C)C → C/[CH:1]=[N:2]/CC(O)(Cl)[CH:3](C)C (rearrangement): broken C1–C3, N2–H4; formed C3–H4; ΔE 19 ± 3 kJ/mol

C[C@@H]1N[CH2:1][C@:2](Cl)([OH:3])C1(C)C → C[C@@H]1N[C@H:1]([OH:3])[C@H:2](Cl)C1(C)C (rearrangement): broken C1–H4, C2–O3; formed C1–O3, C2–H4; ΔE -7 ± 3 kJ/mol

O=C1OC[C@H]2[C@@H]1[C@@:1]2([OH:2])[Br:3] → O=C1OC[C@H]2[C@@H]1[C:1]2=[O:2].[BrH:3] (loss of hydrogen bromide): broken C1–Br3, O2–H4; formed Br3–H4; ΔE 94 ± 3 kJ/mol

O=C1OC[C@H]2[C@@H:1]1[C@:2]2(Br)[OH:3] → O=C1OCC([C:2](Br)=[O:3])[CH2:1]1 (rearrangement): broken C1–C2, O3–H4; formed C1–H4; ΔE -113 ± 3 kJ/mol

O[C@]1(Br)[C@H]2COC(=[O:1])[C@H:2]21 → O[C@]1(Br)[C@H]2COC([OH:1])=[C:2]21 ([1,3] hydrogen shift): broken C2–H3; formed O1–H3; ΔE 207 ± 3 kJ/mol

O=[N:2][S:3][CH:4]1CN1.SC1=C(C=[CH2:1])C1 → C1N[C:4]1=[S:3].O=[N-:2].[SH+]=C1C/C1=C\[CH3:1] (fragmentation): broken N2–S3, C4–H5; formed C1–H5; ΔE 82 ± 9 kJ/mol

O=NSC1N[CH2:3]1.S[C:2]1=C(C=[CH2:1])C1 → O=NS[C@@H]1N[C@@H:3]1[C@:2]1(S)C/C1=C/[CH3:1] (addition): broken C3–H4; formed C1–H4, C2–C3; ΔE -140 ± 4 kJ/mol

BrC1=[N:1]C[CH2:2][O:3]1 → BrC([N:1]1C[CH2:2]1)=[O:3] ([1,3] shift of a group): broken C2–O3; formed N1–C2; ΔE 32 ± 2 kJ/mol

BrC1=N[CH2:2][CH2:3][O:1]1 → BrC(/N=[CH:2]\[CH3:3])=[O:1] (rearrangement): broken O1–C3, C2–H4; formed C3–H4; ΔE -34 ± 2 kJ/mol

COC[C@:1]1([Cl:2])[CH2:3][C@H:4]1[OH:5] → COC[C:1](=[CH2:3])[CH:4]=[O:5].[ClH:2] (loss of hydrogen chloride): broken C1–Cl2, C3–C4, O5–H6; formed Cl2–H6; ΔE -19 ± 2 kJ/mol

COC[C@@]1(Cl)[CH2:1][C@@H:2]1[OH:3] → COCC(Cl)([CH3:1])[CH:2]=[O:3] (rearrangement): broken C1–C2, O3–H4; formed C1–H4; ΔE -84 ± 2 kJ/mol

COC[C@:1]1(Cl)[CH2:2][C@H:3]1O → COC/[C:1](Cl)=[C:3](/O)[CH3:2] (rearrangement): broken C1–C2, C3–H4; formed C2–H4; ΔE -70 ± 2 kJ/mol

COC[C@]1(Cl)[CH2:1][C@H:2]1[OH:3] → COCC1(Cl)[CH:1]=[CH:2]1.[OH2:3] (loss of water): broken C1–H4, C2–O3; formed O3–H4; ΔE 139 ± 2 kJ/mol

COC[C@@:1]1([Cl:2])[C@H](O)[CH2:3]1 → COC[C@@H:1]1[C@H](O)[C@@H:3]1[Cl:2] (rearrangement): broken C1–Cl2, C3–H4; formed C1–H4, Cl2–C3; ΔE 10 ± 2 kJ/mol

S[C@:4]12C[C@@:2]1([OH:3])C2=[CH2:1] → S[C:4]1=C([CH3:1])[C:2](=[O:3])C1 (rearrangement): broken C2–C4, O3–H5; formed C1–H5; ΔE -207 ± 2 kJ/mol

C=C1[C@:1]2(O)[CH2:2][C@:3]12S → C=C([C:1]O)[C:3](S)=[CH2:2] (rearrangement): broken C1–C2, C1–C3; ΔE 36 ± 2 kJ/mol